Reactions found by calculation (gas phase, electronic energies; products apart; ±3 kJ/mol)

COC1=C=[N:1][O:2][CH2:3][CH:4]1C → CO/C(C#[N:1])=[CH:4]/C.[O:2]=[CH2:3] (retro-[4+2] cycloaddition): broken N1–O2, C3–C4; barrier 5 kJ/mol, ΔE -216 kJ/mol